Addition, calculated (gas phase, electronic energies; relative to separate molecules; closed-shell steps only; machine-learned potential, ±0.8 kcal/mol)

reaction energy, barrier in kcal/mol
- C[Si](C)(C)CN=C=O.Cl → C[Si](C)(C)C/N=C(/O)Cl: 0.6, 23.2
- C=CO.CSCN=C=O → CSC/N=C(/O)CC=O: -12.9, 23.4
- C=CC/C=C/Br.CC#COP → C=CCC(CBr)POC#CC: -30.0, 30.2
- C#CC1(C)CN1.C/C(=C/F)CS → C=C(CS)[C@H](F)C(=C)[C@@]1(C)CN1: -35.2, 37.1
- C=CN(C)C.O=C=NCCC(=O)O → CN(C)CCOC(=O)CCN=C=O: -9.3, 59.7
- C=CC=C.CCN=C=O → C=CC(C)C(=O)/N=C\C: -10.1, 39.6
- Br.O=C=NCCO → OCC/N=C(/O)Br: 1.0, 23.8
- CN(C)C.CN=C=O → C/N=C(/O)CN(C)C: -4.0, 82.1
- O.O=C=NCc1ccncc1 → O=C(O)NCc1ccncc1: -24.2, 35.2
- CC(=O)CN=C=O.F → CC(O)(F)CN=C=O: -9.4, 34.1
- C=COC.CC(=O)NCN=C=O → COCCC(=O)/N=C/NC(C)=O: -18.4, 32.9
- CC(C)(C)CN=C=O.O=CO → CC(C)(C)CNC(=O)OC=O: -13.4, 10.1
- COCCN=C=O.Nc1ccccc1 → COC/C=N/C(=O)C1(N)C=CC=CC1: 28.5, 67.1
- C=[N+](C)[O-].O=C=NCCCO → C=[N+]([O-])C/C(O)=N\CCCO: -1.4, 38.0
- N#CCCN=C=O.O → N=C(O)CCN=C=O: -9.3, 55.5